Partners for C1=CC(C2CC2)CC1: lowest calculated barriers found (gas phase, electronic energies; relative to separate molecules; closed-shell steps only; ±0.6 kcal/mol)

barrier and reaction energy in kcal/mol
methylborane → CB[C@H]1CCC[C@@H]1C1CC1   -6   -31
hydrogen bromide → Br[C@H]1CCC[C@H]1C1CC1   27   -21
acetic acid → CC(=O)O[C@H]1CCC[C@@H]1C1CC1   32   -15
vinyl alcohol → O=CC[C@H]1CCC[C@@H]1C1CC1   33   -31
hydrogen fluoride → F[C@H]1CC[C@H](C2CC2)C1   44   -14
boron trifluoride → FB(F)[C@H]1C[C@@H](F)C[C@@H]1C1CC1   52   17
hydroxylamine → NO[C@H]1CC[C@H](C2CC2)C1   53   -17